Lowest calculated barriers found (electronic energies, gas phase; relative to separate molecules; closed-shell steps only; from a machine-learned potential)

product, barrier, reaction energy (kcal/mol)

C#N.C/C=C/NC(C)=O
C=CC(C=N)NC(C)=O	39 ± 1	-6 ± 1
C/C=C/N(C=N)C(C)=O	66 ± 1	-7 ± 1

---

CS/C=C/C=C\O
CSC/C=C\C=O	27 ± 1	-4 ± 1
CS[C@@H]1C=C[C@@H]1O	47 ± 1	11 ± 1

---

C=C/C=C/P(C)C.c1ccncc1
C=C[C@@H]1[C@@H](P(C)C)[C@H]2C=C[C@@H]1N=C2	36 ± 1	0 ± 1
CP(C)[C@@H]1C=CC[C@@H]2C=CN=C[C@H]12	39 ± 1	-7 ± 1

---

C/C=C/c1ccco1
C[C@@H]1C=C2OC=C[C@H]21	61 ± 1	46 ± 1
c1coc(C2CC2)c1	73 ± 2	11 ± 1
C=C/C=C1\CC=CO1	80 ± 1	17 ± 1
C[C@@H]1C=C2C=C[C@H]1O2	87 ± 1	76 ± 1
CC=C=C=C/C=C\O	90 ± 1	43 ± 1
C/C=C/C=C=CC=O	93 ± 1	29 ± 1
C=C=CC(=O)/C=C/C	93 ± 1	27 ± 1
C[C@@H]1C=C=C[C@@H]1C=O	94 ± 1	71 ± 2
C=C/C=C1/CC=CO1	95 ± 1	17 ± 1
C/C=C/C#CCC=O	98 ± 1	34 ± 1
C#CCC(=O)/C=C/C	102 ± 1	32 ± 1